Lowest calculated barriers found (electronic energies, gas phase; relative to separate molecules; closed-shell steps only)

{
 "reactant": "C=C1ONC1C.ClCC1=NC1",
 "reactions_ev": [
  {
   "product": "C[C@@H]1NO[C@]1(C)N1C/C1=C\\Cl",
   "barrier": 1.53,
   "reaction_energy": -0.99,
   "error": 0.03,
   "type": "addition"
  },
  {
   "product": "C[C@@H]1NO[C@H]1CN1C=C1CCl",
   "barrier": 2.11,
   "reaction_energy": 0.64,
   "error": 0.03,
   "type": "addition"
  }
 ]
}

{
 "reactant": "O=C1C=CC2(CCS2)C1=O",
 "reactions_ev": [
  {
   "product": "[O-]C1=C(O)C2(C=C1)CC=[S+]2",
   "barrier": 3.0,
   "reaction_energy": 2.17,
   "error": 0.09,
   "type": "[1,5] hydrogen shift"
  }
 ]
}